Lowest calculated barriers found (gas phase, no zero-point energy; reactants and products apart; closed-shell steps only; machine-learned potential)

Reactions of C=CC=C=S.Cc1n[nH][nH]c1=N
  Cc1n[nH]nc1NC(C)C=C=S   Ea = 82 ± 4 kJ/mol, reaction energy -176 ± 4 kJ/mol  (addition)
  C[C@H](C=C=S)[C@]1(C)N=NNC1=N   Ea = 101 ± 4 kJ/mol, reaction energy -117 ± 4 kJ/mol  (addition)
  CC1(CCC=C=S)N=NNC1=N   Ea = 129 ± 4 kJ/mol, reaction energy -115 ± 4 kJ/mol  (addition)
  C=CC(C=S)Nc1n[nH]nc1C   Ea = 140 ± 4 kJ/mol, reaction energy -163 ± 4 kJ/mol  (addition)
Reactions of CCC1(C)N=CCN1
  C=C.CC1=NCCN1   Ea = 249 ± 2 kJ/mol, reaction energy +83 ± 2 kJ/mol  (loss of ethylene)
  CC/C(C)=N\CC=N   Ea = 255 ± 2 kJ/mol, reaction energy +57 ± 2 kJ/mol
  C.CCc1ncc[nH]1   Ea = 279 ± 2 kJ/mol, reaction energy -30 ± 2 kJ/mol  (loss of methane)
  C/C=C(C)/N=C\CN   Ea = 308 ± 2 kJ/mol, reaction energy +81 ± 2 kJ/mol
  CC.Cc1ncc[nH]1   Ea = 313 ± 2 kJ/mol, reaction energy -22 ± 2 kJ/mol  (loss of ethane)
  CCC1(C)N[C]CN1   Ea = 318 ± 2 kJ/mol, reaction energy +136 ± 2 kJ/mol  ([1,2] hydrogen shift)
  C=NC(C)(CC)N=C   Ea = 353 ± 9 kJ/mol, reaction energy +95 ± 2 kJ/mol
Reactions of CC1=C(Cl)COC(O)O1
  C=C(Cl)C(C)=O.O=CO   Ea = 135 ± 3 kJ/mol, reaction energy +3 ± 3 kJ/mol  (retro-[4+2] cycloaddition)
  CC(=O)C(Cl)COC=O   Ea = 152 ± 3 kJ/mol, reaction energy -50 ± 3 kJ/mol
  C/C(O)=C(\Cl)COC=O   Ea = 156 ± 3 kJ/mol, reaction energy -32 ± 3 kJ/mol
  C/C(OC=O)=C(\Cl)CO   Ea = 200 ± 3 kJ/mol, reaction energy +8 ± 3 kJ/mol
  C/C(Cl)=C1/COC(O)O1   Ea = 401 ± 3 kJ/mol, reaction energy +6 ± 3 kJ/mol
Reactions of C#C[C@H]1O[C@@H]1N.CPC1=C(N)S1
  CP[C@]1(C(N)=S)C=C1[C@H]1O[C@@H]1N   Ea = 55 ± 4 kJ/mol, reaction energy -207 ± 4 kJ/mol
  CP[C@@]1(C(N)=S)C=C1[C@H]1O[C@@H]1N   Ea = 92 ± 4 kJ/mol, reaction energy -206 ± 4 kJ/mol
Reactions of CS/C(=N/CS)C(C)P
  CS/C(=[NH+]/C[S-])C(C)P   Ea = 127 ± 3 kJ/mol, reaction energy +82 ± 3 kJ/mol  ([1,3] hydrogen shift)
  C/C=C(\N=C/S)SC.P   Ea = 295 ± 9 kJ/mol, reaction energy +86 ± 3 kJ/mol
Reactions of ON1C=NC/C(=C\Br)C1
  Br/C=C1\C=NC=NC1.O   Ea = 246 ± 9 kJ/mol, reaction energy -99 ± 3 kJ/mol  (loss of water)
Reactions of CC(=O)[C@H](C)[C@@H](CO)C(C)=O
  C=O.CC(=O)C(C)/C=C(/C)O   Ea = 182 ± 2 kJ/mol, reaction energy +112 ± 2 kJ/mol  (loss of formaldehyde)
  CC(=O)C(CO)/C(C)=C(/C)O   Ea = 296 ± 2 kJ/mol, reaction energy +26 ± 2 kJ/mol  ([1,3] hydrogen shift)
  C.CC(=O)[C@@H]1COC(=O)[C@@H]1C   Ea = 313 ± 2 kJ/mol, reaction energy -19 ± 2 kJ/mol  (loss of methane)
  CC(=O)C(C)/C=C/O.CC=O   Ea = 347 ± 2 kJ/mol, reaction energy +113 ± 2 kJ/mol  (loss of acetaldehyde)
  C=CC(CO)C(C)=O.CC=O   Ea = 361 ± 2 kJ/mol, reaction energy +127 ± 2 kJ/mol  (loss of acetaldehyde)
  C.CC(=O)C(C)C(=C=O)CO   Ea = 384 ± 2 kJ/mol, reaction energy +118 ± 2 kJ/mol  (loss of methane)
Reactions of C=C([SiH3])C#N.N=NC(=S)C=O
  N#C/C([SiH3])=C\S/C(C=O)=N\N   Ea = 66 ± 9 kJ/mol, reaction energy -165 ± 3 kJ/mol  (addition)
  C=C(C#N)[SiH2][N+](=N)/C(S)=C\[O-]   Ea = 99 ± 3 kJ/mol, reaction energy -147 ± 3 kJ/mol  (addition)
  N=NC(=S)C1CC([SiH3])=C=NO1   Ea = 248 ± 3 kJ/mol, reaction energy +235 ± 3 kJ/mol  ([4+2] cycloaddition)